Calculated reactions, lowest barriers found (gas phase, no zero-point energy; reactants and products apart; closed-shell steps only; from a machine-learned potential)

CC#C[C@@H](C)N[C@H](Cl)C=S

| product | reaction energy (kJ/mol) | barrier (kJ/mol) | kind |
|---|---|---|---|
| CC#C[C@@H](C)N[C@H]1S[C@H]1Cl | 4 ± 3 | 83 ± 3 |  |
| C=C=C=CC.NC(Cl)C=S | 118 ± 3 | 296 ± 3 |  |

CCC(O)(Br)COC

| product | reaction energy (kJ/mol) | barrier (kJ/mol) | kind |
|---|---|---|---|
| Br.CCC(=O)COC | 52 ± 3 | 121 ± 3 | loss of hydrogen bromide |
| Br.CC/C(O)=C\OC | 102 ± 3 | 178 ± 3 | loss of hydrogen bromide |
| C/C=C(/Br)COC.O | 87 ± 2 | 339 ± 2 | loss of water |
| CC/C(Br)=C\OC.O | 75 ± 2 | 339 ± 2 | loss of water |
| CCC(=O)Br.COC | 46 ± 2 | 396 ± 2 |  |

C=C=C(SC)C(C)(S)CCC

| product | reaction energy (kJ/mol) | barrier (kJ/mol) | kind |
|---|---|---|---|
| CC#CSC.CCCC(C)=S | 73 ± 3 | 180 ± 3 |  |
| C=C(S)CCC.CC#CSC | 90 ± 3 | 256 ± 3 |  |
| C=C=CSC.CCCC(C)=S | 79 ± 3 | 312 ± 3 |  |
| C=C(C)C(=S)C(C)(S)CCC | -63 ± 3 | 314 ± 3 | [1,3] shift of a group |

N[N+]1=C=C([O-])C1.OCC(O)CS

| product | reaction energy (kJ/mol) | barrier (kJ/mol) | kind |
|---|---|---|---|
| NN1CC(=O)[C@@H]1SC[C@@H](O)CO | -221 ± 4 | 15 ± 4 | addition |
| NN1CC(=O)[C@@H]1[C@H](S)[C@H](O)CO | -229 ± 4 | 81 ± 4 | addition |

O[C@@]1(Br)O[C@]2(Br)C[C@@H]21

| product | reaction energy (kJ/mol) | barrier (kJ/mol) | kind |
|---|---|---|---|
| Br.O=C1O[C@]2(Br)C[C@H]12 | -3 ± 2 | 93 ± 3 | loss of hydrogen bromide |
| O=C(Br)C/C=C(/O)Br | -147 ± 2 | 138 ± 2 |  |
| O=C(Br)[C@H]1C[C@]1(O)Br | -107 ± 2 | 140 ± 2 |  |
| Br.O=C(O)C1C=C1Br | 15 ± 2 | 188 ± 2 | loss of hydrogen bromide |
| OC1(Br)C=C(CBr)O1 | -30 ± 2 | 223 ± 9 |  |

O=NC(S)C(=O)C(=O)Br

| product | reaction energy (kJ/mol) | barrier (kJ/mol) | kind |
|---|---|---|---|
| O=[NH+]C([S-])C(=O)C(=O)Br | 51 ± 3 | 108 ± 3 | [1,3] hydrogen shift |
| O=NC(S)C(=O)Br.[C-]#[O+] | -5 ± 3 | 116 ± 3 | loss of carbon monoxide |
| Br.O=NC1SC(=O)C1=O | 33 ± 3 | 118 ± 3 | loss of hydrogen bromide |
| O=N[C@@H]1S[C@](O)(Br)C1=O | 33 ± 3 | 172 ± 3 |  |
| O=N[C@@H]1S[C@]1(O)C(=O)Br | 24 ± 3 | 177 ± 3 |  |
| O=C1C(S)=NOC1(O)Br | -88 ± 3 | 183 ± 3 |  |
| O=C(Br)C1(O)ON=C1S | -17 ± 3 | 260 ± 3 |  |

CO/C(C)=C\C(C)=O

| product | reaction energy (kJ/mol) | barrier (kJ/mol) | kind |
|---|---|---|---|
| COC(C)=C=C(C)O | 94 ± 1 | 275 ± 1 | [1,3] hydrogen shift |
| C=C(O)/C=C(/C)OC | 39 ± 1 | 278 ± 1 | [1,3] hydrogen shift |
| C=C(C)OC.C=C=O | 112 ± 1 | 319 ± 1 | loss of ketene |
| C/C=C/C(C)=O.C=O | 53 ± 1 | 328 ± 8 | loss of formaldehyde |

CCC(F)(OC(O)O)C1=[S+][BH2-]1

| product | reaction energy (kJ/mol) | barrier (kJ/mol) | kind |
|---|---|---|---|
| CCC1(F)OC(O)OC12[BH2-][SH+]2 | -66 ± 3 | 87 ± 3 |  |
| CCC(O)(F)C1=[S+][BH2-]1.O=CO | -10 ± 3 | 156 ± 3 | loss of formic acid |
| CCC(F)(OC=O)C1=[S+][BH2-]1.O | 5 ± 3 | 190 ± 3 | loss of water |
| CC/C(F)=C1\[BH2-][SH+]1.O=C(O)O | -41 ± 3 | 202 ± 3 |  |